Calculated reactions (gas phase, electronic energies; relative to the pair in contact; products in contact; ±0.04 eV)

reactant: COC[O:2][CH2:1][Si](C)(C)C.[O-][N+]([O-])=[CH2:3]
product: COC[O-:2].C[Si](C)(C)[CH2:1][CH2:3][N+](=O)[O-]
bonds: broken C1-O2; formed C1-C3
barrier: 1.43 eV
reaction energy: -0.25 eV

reactant: CO[CH2:3][O:2][CH2:1][Si](C)(C)C.[O-][N+]([O-])=[CH2:4]
product: CO[CH:3]=[O:2].C[Si](C)(C)[CH2-:1].O=[N+]([O-])[CH3:4]
bonds: broken C1-O2, C3-H5; formed H5-C4
barrier: 2.79 eV
reaction energy: 0.51 eV